Calculated barriers (gas phase, no zero-point energy; closed-shell steps only; machine-learned potential)

**COCN(C)[C@H](C)[C@@H](C)O**

| product | barrier (kcal/mol) | kind |
|---|---|---|
| C=CC(C)N(C)COC.O | 72 ± 1 | loss of water |
| CC=O.CCN(C)COC | 92 ± 1 | loss of acetaldehyde |
| C.COCN(C)C(C)C=O | 92 ± 1 | loss of methane |
| CCN(CO)[C@H](C)[C@@H](C)O | 112 ± 1 |  |

---

**C=C1C=NCC1C=O**

| product | barrier (kcal/mol) | kind |
|---|---|---|
| O=C[C@]12CN=C[C@H]1C2 | 66 ± 2 |  |
| C=C1C=NC/C1=C/O | 68 ± 1 | [1,3] hydrogen shift |
| CC1=CN=CC1C=O | 80 ± 1 | [1,5] hydrogen shift |
| O=C[C@H]1C=N[C@@H]2C[C@H]12 | 93 ± 1 |  |
| C=C1C#[N+]CC1C[O-] | 125 ± 2 | [1,4] hydrogen shift |

---

**O=N[C@]12C=CO[C@H]1C2**

| product | barrier (kcal/mol) | kind |
|---|---|---|
| C=C/C(=C\C=O)N=O | 43 ± 2 |  |
| O=NC1=CCOC=C1 | 44 ± 1 |  |